Addition: 10 computed examples (gas phase, electronic energies; relative to separate molecules; closed-shell steps only)

(barrier, reaction energy; kcal/mol)
CC(C)(C)CF.CC/C=N/C=O | CCC/N=C\OCC(C)(C)CF | 65.1 ± 0.9 | 1.1 ± 0.8
CNN=C=CP.O=C(O)OCS | CNN/C(=C/P)SCOC(=O)O | 37.8 ± 0.9 | -24.3 ± 0.8
C#CC.SCCCBr | C=C(C)C(Br)CCS | 80.3 ± 2.1 | -36.3 ± 0.6
C=C1PC1O.O=C=C=CO | O=C=C(C=O)C[C@@H]1P[C@H]1O | 17.8 ± 0.7 | -54.2 ± 0.7
C/C=C/C1=CN1.CSOC=C=O | C/C=C/[C@@]1([C@H](C=O)OSC)C=N1 | 24.9 ± 0.8 | -60.2 ± 0.8
N=C=C1COC1.NC1=N[C]SC1 | NC1=NC(N=C=C2COC2)SC1 | -5.3 ± 0.9 | -55.6 ± 0.9
CCc1nsoso1.O=C=C1NC1=O | CCC1(C(=O)C2=C([O-])N2)N=[S+]OSO1 | 26.3 ± 2.2 | 13.0 ± 2.2
C1=C(C2=CN2)C1.CN1C=NOC1 | CN1CON(C2(C3=CN3)C=C2)C1 | 42.9 ± 0.8 | -1.9 ± 0.8
C/C(F)=C(/F)Br.NOC1N=C1S | C[C@@H](F)[C@@](F)(Br)N1C(=S)[C@@H]1ON | 32.5 ± 0.9 | -31.6 ± 0.8
CC1(S)C=CN1.CCC1C=C1O | CC[C@@H]1C[C@@]1(O)[C@H]1C=N[C@]1(C)S | 28.1 ± 0.9 | -58.3 ± 0.8